Computed reactions, easiest found (gas phase, electronic energies; products apart; ±0.6 kcal/mol)

product, barrier, reaction energy (kcal/mol)

# CSC(C)C(=O)CCO
C/C=C(/O)CCO.C=S	52	40
CS/C(C)=C(\O)CCO	73	10  ([1,3] hydrogen shift)
CCO.CSC(C)=C=O	84	31  (loss of ethanol)
C=O.CSC(C)C(C)=O	95	21  (loss of formaldehyde)